Easiest reactions found, calculated (electronic energies, gas phase; reactants and products apart; closed-shell steps only; from a machine-learned potential)

From C=C[C@@]1(OC)NC[C@H](C)O1
- C/C=C1\NCC(C)O1.C=O: activation energy 46 ± 1 kcal/mol   energy change 12 ± 1 kcal/mol  (loss of formaldehyde)
- C=C=C1NCC(C)O1.CO: activation energy 59 ± 1 kcal/mol   energy change 38 ± 1 kcal/mol  (loss of methanol)
- C=CC(O)(N/C=C\C)OC: activation energy 85 ± 1 kcal/mol   energy change 8 ± 1 kcal/mol


From C=C(C#N)NC.CB1CO1
- CB=O.CNC1(C#N)CC1: activation energy 18 ± 1 kcal/mol   energy change -34 ± 1 kcal/mol
- CNC1=C=NB(C)OCC1: activation energy 46 ± 2 kcal/mol   energy change -31 ± 1 kcal/mol


From C/C=N/SCC(C)C
- C=C(C)C.CCN=S: activation energy 56 ± 1 kcal/mol   energy change 42 ± 2 kcal/mol
- C=CNSCC(C)C: activation energy 67 ± 1 kcal/mol   energy change 8 ± 1 kcal/mol  ([1,3] hydrogen shift)


From CCC(CO)CC(N)=O
- CC[C@@H]1CO[C@@](N)(O)C1: activation energy 40 ± 1 kcal/mol   energy change 9 ± 1 kcal/mol
- CCC(CO)CC(=N)O: activation energy 48 ± 1 kcal/mol   energy change 14 ± 1 kcal/mol  ([1,3] hydrogen shift)
- CCC(/C=C(\N)O)CO: activation energy 66 ± 1 kcal/mol   energy change 24 ± 1 kcal/mol  ([1,3] hydrogen shift)
- C=C(N)O.CC/C=C/O: activation energy 72 ± 1 kcal/mol   energy change 45 ± 1 kcal/mol
- CCC(C=C=O)CO.N: activation energy 85 ± 1 kcal/mol   energy change 40 ± 1 kcal/mol  (loss of ammonia)
- CCC(C)CO.N=C=O: activation energy 88 ± 1 kcal/mol   energy change 18 ± 1 kcal/mol  (loss of isocyanic acid)
- CCC(C)COC(N)=O: activation energy 92 ± 1 kcal/mol   energy change -7 ± 1 kcal/mol


From C/C=C\SP.C[C@@H]1N=N[C@@H]1C
- CC1=NN([C@@H](C)CSP)[C@@H]1C: activation energy 32 ± 1 kcal/mol   energy change -26 ± 1 kcal/mol  (addition)
- CC1=NN([C@@H](C)CSP)[C@H]1C: activation energy 33 ± 1 kcal/mol   energy change -24 ± 1 kcal/mol  (addition)
- CC[C@@H](SP)N1N=C(C)[C@@H]1C: activation energy 33 ± 1 kcal/mol   energy change -25 ± 1 kcal/mol  (addition)
- C=C[C@@H](SP)N1N[C@@H](C)[C@H]1C: activation energy 34 ± 1 kcal/mol   energy change -9 ± 1 kcal/mol  (addition)


From C/N=C(/Cl)C#N.C=CN(N)CCl
- C=N[C@@](Cl)(C#N)[C@@H](C)N(N)CCl: activation energy 30 ± 1 kcal/mol   energy change -17 ± 1 kcal/mol  (addition)
- C=NC(Cl)(C#N)CCN(N)CCl: activation energy 31 ± 1 kcal/mol   energy change -19 ± 1 kcal/mol  (addition)
- CN1CC(N(N)CCl)N=C=C1Cl: activation energy 46 ± 1 kcal/mol   energy change 21 ± 1 kcal/mol  ([4+2] cycloaddition)


From C[C@@H]1C[C@@](F)(C#N)N1
- CC1CC(C#N)=N1.F: activation energy 49 ± 1 kcal/mol   energy change 13 ± 1 kcal/mol  (loss of hydrogen fluoride)
- CC1C=C(C#N)N1.F: activation energy 52 ± 1 kcal/mol   energy change 20 ± 1 kcal/mol  (loss of hydrogen fluoride)
- CC1CC(F)=N1.[C-]#[NH+]: activation energy 55 ± 1 kcal/mol   energy change 35 ± 1 kcal/mol
- C=CC.N#CC(=N)F: activation energy 62 ± 2 kcal/mol   energy change 18 ± 1 kcal/mol  (retro-[2+2] cycloaddition)


From CN1C[C@@H](S)[C@@]1(N)C(C)(C)O
- CN(CC=S)C(N)C(C)(C)O: activation energy 61 ± 1 kcal/mol   energy change 1 ± 1 kcal/mol
- CN(C)C(N)(C=S)C(C)(C)O: activation energy 70 ± 1 kcal/mol   energy change 4 ± 1 kcal/mol
- CN1C[C@@H](S)[C@](C)(N)[C@]1(C)O: activation energy 94 ± 1 kcal/mol   energy change -24 ± 1 kcal/mol


From C=C=C=N/N=C/NC
- C=CC#N.CNC#N: activation energy 30 ± 1 kcal/mol   energy change -41 ± 1 kcal/mol
- C=C=C1N=NC1NC: activation energy 35 ± 1 kcal/mol   energy change 12 ± 1 kcal/mol  (ring closure (ring of 4))
- C=C(C#N)/N=C/NC: activation energy 36 ± 2 kcal/mol   energy change -61 ± 1 kcal/mol  ([1,3] shift of a group)
- C=C=C=NN/C=N/C: activation energy 53 ± 1 kcal/mol   energy change 6 ± 1 kcal/mol  ([1,3] hydrogen shift)


From BO[C@@]1(Br)CN[C@H](C)C1
- CC1C/C(=[O+]/[BH2-]Br)CN1: activation energy 20 ± 1 kcal/mol   energy change 0 ± 1 kcal/mol  ([1,3] shift of a group)
- BO.CC1C=C(Br)CN1: activation energy 71 ± 1 kcal/mol   energy change 16 ± 1 kcal/mol
- BOC(Br)(CN)CC=C: activation energy 74 ± 1 kcal/mol   energy change 12 ± 1 kcal/mol
- BO[C@H]1[C@@H](Br)CN[C@@H]1C: activation energy 96 ± 1 kcal/mol   energy change 1 ± 1 kcal/mol


From C#COC(C)=S.CC/C=C/C1=COO1
- CC[C@@H]1C=C2OO[C@@H]2C(OC(C)=S)=C1: activation energy 21 ± 1 kcal/mol   energy change -63 ± 1 kcal/mol  ([4+2] cycloaddition)
- C#CO[C@@H]1OO[C@]1(/C=C/CC)C(C)=S: activation energy 37 ± 1 kcal/mol   energy change -20 ± 1 kcal/mol


From NC1=CC(O)C(=S)CC1
- N=C1CC[C@]2(S)[C@H](O)[C@H]12: activation energy 54 ± 1 kcal/mol   energy change 14 ± 1 kcal/mol
- C=C(N)CCC(=S)C=O: activation energy 63 ± 1 kcal/mol   energy change 14 ± 1 kcal/mol
- N=C1CCC(=S)C(O)C1: activation energy 66 ± 1 kcal/mol   energy change -3 ± 1 kcal/mol  ([1,3] hydrogen shift)
- N=C1C=CC(=S)CC1.O: activation energy 69 ± 1 kcal/mol   energy change 6 ± 1 kcal/mol  (loss of water)
- N[C@@]12CC[C@@H](S1)[C@@H]1O[C@@H]12: activation energy 76 ± 2 kcal/mol   energy change 18 ± 1 kcal/mol